Reactions found by calculation (gas phase, electronic energies; relative to separate molecules; products apart, ions in contact; closed-shell steps only)

NC1=[BH-:1][CH:2]=[NH+:3]1.O[C-]1[CH:4]2[O:5][S+:6]12>>NC1=[N:3][CH:2]2[BH-:1]1[S+:6]2/C(O)=[CH:4]\[OH:5]
broken N3-H7, C4-S6, O5-S6; formed B1-S6, C2-S6, H7-O5
activation energy -0.8 ± 0.7 kcal/mol; energy change -73.0 ± 0.7 kcal/mol


CC1(C)CN[CH:1]=C1[N:2](Br)[Cl:3]>>CC1(C)CN[CH:1]([Cl:3])/C1=[N:2]\Br
broken N2-Cl3; formed C1-Cl3
activation energy 5.5 ± 2.1 kcal/mol; energy change -41.4 ± 0.7 kcal/mol

C[C:1]1(C)CNC=[C:2]1[N:3](Cl)[Br:4]>>C[C:1]1(C)CNC=[C:2]([Br:4])[N:3]1Cl
broken C1-C2, N3-Br4; formed C1-N3, C2-Br4
activation energy 64.7 ± 2.1 kcal/mol; energy change -24.4 ± 0.7 kcal/mol


[O-]S([CH2:1]C1CCC1)=[O:2]>>[O-]/S(=[CH:1]/C1CCC1)[OH:2]
broken C1-H3; formed O2-H3
activation energy 46.1 ± 0.6 kcal/mol; energy change +35.0 ± 0.6 kcal/mol

O=[S:2]([O-])[CH2:1][CH:3]1CC[CH2:4]1>>C(C[CH2-:4])[CH:3]=[CH2:1].O=[S:2]=O
broken C1-S2, C3-C4
activation energy 51.8 ± 2.1 kcal/mol; energy change +40.4 ± 2.1 kcal/mol

O=S(CC1C[CH2:2][CH2:3]1)[O-:1]>>O=S1CC(C[CH2-:2])[CH2:3][O:1]1
broken C2-C3; formed O1-C3
activation energy 59.9 ± 0.6 kcal/mol; energy change +53.0 ± 0.6 kcal/mol

O=S(C[CH:2]1CC[CH2:3]1)[O-:1]>>O=S1C[CH:2](CC[CH2-:3])[O:1]1
broken C2-C3; formed O1-C2
activation energy 68.0 ± 0.6 kcal/mol; energy change +65.5 ± 0.6 kcal/mol


C#CC(=S)CC([NH2:1])=[O:2]>>C#CC(=S)CC(=[NH:1])[OH:2]
broken N1-H3; formed O2-H3
activation energy 48.0 ± 0.6 kcal/mol; energy change +12.6 ± 0.6 kcal/mol

C#CC(=S)[CH2:1]C(N)=[O:2]>>C#CC(=S)/[CH:1]=C(/N)[OH:2]
broken C1-H3; formed O2-H3
activation energy 55.1 ± 0.6 kcal/mol; energy change -0.4 ± 0.6 kcal/mol

S=C(CC([NH2:3])=[O:4])[C:1]#[CH:2]>>S=C1CC(=[NH:3])[O:4][C:1]1=[CH2:2]
broken N3-H5; formed C1-O4, C2-H5
activation energy 81.0 ± 0.6 kcal/mol; energy change -15.2 ± 0.6 kcal/mol

O=C(CC(=[S:1])[C:2]#[CH:3])[NH2:4]>>O=C1CC2=[C:2]([S:1]2)[CH2:3][NH:4]1
broken N4-H5; formed S1-C2, C3-N4, C3-H5
activation energy 81.4 ± 0.6 kcal/mol; energy change +15.1 ± 0.6 kcal/mol


Fc1ccc([CH2:2][C:1](=S)[Br:3])cc1>>Fc1ccc([CH:2]=[C:1]=S)cc1.[BrH:3]
broken C1-Br3, C2-H4; formed Br3-H4
activation energy 42.4 ± 0.8 kcal/mol; energy change +20.5 ± 0.8 kcal/mol

Fc1ccc([CH2:2][C:1](=S)[Br:3])cc1>>Fc1ccc([CH:2]([CH:1]=S)[Br:3])cc1
broken C1-Br3, C2-H4; formed C1-H4, C2-Br3
activation energy 50.8 ± 0.8 kcal/mol; energy change +4.2 ± 0.8 kcal/mol

Fc1ccc([CH2:1]C(=S)Br)[cH:2]c1>>FC1=C[CH2:2]/C(=[CH:1]/C(=S)Br)C=C1
broken C1-H3; formed C2-H3
activation energy 85.1 ± 0.8 kcal/mol; energy change +28.3 ± 0.8 kcal/mol

Fc1[cH:1]cc(CC(=S)Br)c[cH:2]1>>FC1=[C:2]=CC(CC(=S)Br)=C[CH2:1]1
broken C2-H3; formed C1-H3
activation energy 108.7 ± 0.8 kcal/mol; energy change +75.6 ± 0.8 kcal/mol


CP1CC(=O)[NH:1]1.ClC1(Br)C[N:3]=[CH:2]1>>CP1CC(=O)[N:1]1[C@@H:2]1[C@@](Cl)(Br)C[NH:3]1
broken N1-H4; formed N1-C2, H4-N3
activation energy 40.0 ± 0.8 kcal/mol; energy change -22.4 ± 0.8 kcal/mol

CP1C[C:1](=[O:2])N1.ClC1(Br)[CH:3]=N[CH2:4]1>>CP1C[C@@H:1]([O:2][C@@H:3]2N=[CH:4][C@]2(Cl)Br)N1
broken C4-H5; formed C1-H5, O2-C3
activation energy 58.9 ± 0.8 kcal/mol; energy change +12.8 ± 0.8 kcal/mol


COc1ccc(C(=S)C[NH:1][C:2](=O)[CH3:3])cc1>>COc1ccc(C(=S)C[N:1]=[C:2]=O)cc1.[CH4:3]
broken N1-H4, C2-C3; formed C3-H4
activation energy 89.3 ± 1.1 kcal/mol; energy change +19.2 ± 1.1 kcal/mol


CC(Cl)(Br)[NH2:3].OBCN=[C:2]=[O:1]>>CC(Cl)(Br)[NH:3]/[C:2](=N/CBO)[OH:1]
broken N3-H4; formed O1-H4, C2-N3
activation energy 41.5 ± 0.8 kcal/mol; energy change -4.2 ± 0.8 kcal/mol

NC(Cl)(Br)[CH3:3].OBCN=[C:2]=[O:1]>>NC(Cl)(Br)[CH2:3]/[C:2](=N\CBO)[OH:1]
broken C3-H4; formed O1-H4, C2-C3
activation energy 82.6 ± 0.8 kcal/mol; energy change -0.8 ± 0.8 kcal/mol